Computed reactions and their energies (gas phase, electronic energies; machine-learned potential, ±0.03 eV)

From O=CCC(=O)C(F)(F)F
* C=C(OC=O)C(F)(F)F, ΔE 0.00 eV
* C=COC(=O)C(F)(F)F, ΔE 0.05 eV
* O=C(/C=C/O)C(F)(F)F, ΔE 0.01 eV
* O=C(/C=C\O)C(F)(F)F, ΔE -0.29 eV
* O=C/C=C(\O)C(F)(F)F, ΔE -0.26 eV
* O=C/C=C(/O)C(F)(F)F, ΔE 0.19 eV